Lowest calculated barriers found (electronic energies, gas phase; products apart; ±0.5 kcal/mol)

From C#COC(C)(C)S
- C=C=O.CC(C)=S: Ea = 22.0 kcal/mol, reaction energy -18.9 kcal/mol
- C=C(C)S.C=C=O: Ea = 29.6 kcal/mol, reaction energy -14.5 kcal/mol
- C#CO.CC(C)=S: Ea = 44.1 kcal/mol, reaction energy 14.7 kcal/mol

* * *

From CC1OCNCO1
- C=N.C=O.CC=O: Ea = 45.5 kcal/mol, reaction energy 39.0 kcal/mol
- C=NCOC(C)O: Ea = 62.1 kcal/mol, reaction energy 6.4 kcal/mol
- CC1OC=NCO1.[H][H]: Ea = 90.6 kcal/mol, reaction energy 18.1 kcal/mol